Computed reactions and their energies (electronic energies, gas phase; reactants and products apart; closed-shell steps only; from a machine-learned potential)

COC[C:1]#C[CH2:2][C:3](C)=[S:4]>>COC[C:1]1=C=[CH:2][CH:3](C)[S:4]1
broken C2-H5; formed C1-S4, C3-H5
reaction energy 96 ± 3 kJ/mol

CO[CH2:1]C#[C:2]C[C:3](C)=[S:4]>>CO[CH:1]=C=[C:2]1C[C:3]1(C)[SH:4]
broken C1-H5; formed C2-C3, S4-H5
reaction energy 66 ± 3 kJ/mol

CC(=S)C[C:4]#C[CH2:3][O:2][CH3:1]>>CC(=S)C[CH:4]=C=[CH2:3].[CH2:1]=[O:2]
broken C1-H5, O2-C3; formed C4-H5
reaction energy 34 ± 3 kJ/mol

COCC#CCC([CH3:1])=[S:2]>>COCC#CCC(=[CH2:1])[SH:2]
broken C1-H3; formed S2-H3
reaction energy 16 ± 3 kJ/mol

CC(=S)[CH2:3]C#C[CH2:2][O:1]C>>CC(=S)[CH:3]=C=C=[CH2:2].C[OH:1]
broken O1-C2, C3-H4; formed O1-H4
reaction energy 70 ± 3 kJ/mol

C1C[CH:2]=[CH:1]1.[SH2:3]>>C1C[CH2:2][CH:1]1[SH:3]
broken S3-H4; formed C1-S3, C2-H4
reaction energy -110 ± 2 kJ/mol

C1=[CH:1][CH2:2]C1.[SH2:3]>>C(C[CH2:2][SH:3])=[CH2:1]
broken C1-C2, S3-H4; formed C1-H4, C2-S3
reaction energy -121 ± 1 kJ/mol

C=CC(C)(N1SS1)[CH3:1].NCC(N=[CH2:2])=[O:3]>>C=CC(C)(N1SS1)[CH2:1][O:3]/C(CN)=N\[CH3:2]
broken C1-H4; formed C1-O3, H4-C2
reaction energy -5 ± 4 kJ/mol

CS(C1=[CH:1]CC1)=[O:2].C[SH:3]>>C[S+]([C-]1CC[CH:1]1[S:3]C)[OH:2]
broken S3-H4; formed C1-S3, O2-H4
reaction energy 0 ± 3 kJ/mol

CS(C1=[CH:1]CC1)=[O:2].S[CH3:3]>>C[S+]([C-]1CC[CH:1]1[CH2:3]S)[OH:2]
broken C3-H4; formed C1-C3, O2-H4
reaction energy -10 ± 3 kJ/mol

CC(C)(C)c1nccc[c:1]1[CH2:2][NH2:3]>>CC(C)(C)c1nccc[cH:1]1.[CH2:2]=[NH:3]
broken C1-C2, N3-H4; formed C1-H4
reaction energy 73 ± 4 kJ/mol

BrC1=[CH:1]C[CH2:2]1.[CH2:3]=[PH:4]>>BrC1=[CH:2]C[CH:1]1[CH2:3][PH2:4]
broken C2-H5; formed C1-C3, H5-P4
reaction energy -112 ± 2 kJ/mol

BrC1=[CH:1]C[CH2:2]1.[CH2:3]=[PH:4]>>BrC1=[CH:2]C[CH:1]1[PH:4][CH3:3]
broken C2-H5; formed C1-P4, H5-C3
reaction energy -125 ± 2 kJ/mol

Br[C:1]1=C[CH2:2]C1.[CH2:3]=[PH:4]>>Br[C:1]1([CH2:3][PH2:4])C=[CH:2]C1
broken C2-H5; formed C1-C3, H5-P4
reaction energy -110 ± 2 kJ/mol